Calculated relative energies of isomers, kcal/mol (electronic energies, gas phase; best shapes found; ±0.4 kcal/mol)

CC(C=N)CBr < N[C@H]1CC[C@@H]1Br < N[C@H]1C[C@@H]1CBr < [NH3+][C@H]1[CH-][C@@H]1CBr
0.0, 6.5, 11.3, 80.1